Calculated start, saddle point and product (gas phase, no zero-point energy; machine-learned potential, ±0.03 eV)

CON1CCCC(C)=C1S → C=O.CC1CCCN=C1S (loss of formaldehyde)

Reactant (Å):
C -0.042 -2.289 1.174
O 1.237 -1.666 1.123
N 1.210 -0.333 0.623
C 0.627 0.612 1.575
C -0.828 0.957 1.295
C -0.931 1.505 -0.118
C -0.168 0.666 -1.106
C -0.460 0.929 -2.552
C 0.738 -0.243 -0.700
S 1.531 -1.338 -1.842
H 0.161 -3.335 1.386
H -0.659 -1.873 1.973
H -0.560 -2.205 0.218
H 1.226 1.523 1.513
H 0.778 0.182 2.563
H -1.456 0.072 1.391
H -1.177 1.690 2.023
H -1.975 1.556 -0.435
H -0.554 2.532 -0.155
H -0.516 2.005 -2.732
H -1.425 0.506 -2.840
H 0.301 0.514 -3.209
H 2.512 -1.675 -1.000

Transition state (Å), 1.12 eV above it:
C -0.514 -2.021 0.589
O 0.577 -1.802 1.306
N 1.566 -0.069 0.693
C 0.954 0.838 1.656
C -0.543 1.039 1.498
C -0.904 1.294 0.042
C -0.164 0.388 -0.903
C -0.647 0.351 -2.319
C 1.108 -0.069 -0.540
S 2.023 -1.037 -1.713
H -0.480 -2.923 -0.034
H -1.457 -1.925 1.146
H -0.631 -1.155 -0.215
H 1.486 1.789 1.542
H 1.188 0.450 2.643
H -1.054 0.147 1.856
H -0.871 1.872 2.120
H -1.976 1.182 -0.122
H -0.658 2.326 -0.239
H -0.353 1.269 -2.832
H -1.733 0.293 -2.348
H -0.234 -0.490 -2.873
H 2.888 -1.455 -0.784

Product (Å), at -1.44 eV:
C 0.854 -2.656 1.594
O 0.213 -2.284 2.546
N 1.309 -0.161 0.279
C 0.885 0.695 1.387
C -0.604 0.985 1.421
C -1.055 1.434 0.043
C -0.803 0.330 -0.979
C -0.962 0.851 -2.405
C 0.558 -0.297 -0.735
S 1.093 -1.389 -2.034
H 1.952 -2.712 1.621
H 0.372 -2.962 0.654
H -1.534 -0.469 -0.818
H 1.456 1.624 1.309
H 1.204 0.202 2.304
H -1.139 0.078 1.713
H -0.815 1.744 2.174
H -2.112 1.700 0.029
H -0.494 2.326 -0.253
H -0.190 1.586 -2.632
H -1.932 1.336 -2.506
H -0.903 0.057 -3.147
H 2.218 -1.730 -1.394

Bond lengths, start to saddle to product (Å; atoms in order): C1–H13 1.09, 1.19, 4.04; O2–N3 1.42, 2.09, 3.29; C7–H13 3.19, 1.75, 1.10